Calculated relative energies of isomers, kJ/mol (gas phase, no zero-point energy; best shapes found)

C=C1COCC1(O)Cl  0
CO[C@@H]1C[C@@H]1C(=O)Cl  19 ± 2
O[C@@]1(Cl)CO[C@@H]2C[C@@H]21  24 ± 2
OCC(O)(Cl)C1C=C1  139 ± 2

---

CC(=O)N/C=C\C(=O)CCN  0
CC(=O)/N=C/C=C(\O)CCN  54 ± 3
CC(=O)O/C(=C\C=N)CCN  97 ± 3

---

C[C@]12CC(=O)[C@H](C1)[C@H]2O  0
C[C@]12CC(=O)[C@H](C1)[C@@H]2O  13 ± 2
C[C@@]12CC=C(C1)O[C@H]2O  258 ± 2

---

N=C1NC(=O)CC1O  0
N#CC(O)CC(N)=O  21 ± 2
N=C1CC(O)C(=N)O1  73 ± 2
N#CC(O)CC(=N)O  81 ± 2
N#CC(O)/C=C(/N)O  117 ± 2
C=C(N)OC(=N)C=O  164 ± 2